Computed barriers for different R in [R]C=CC=O with vinyl alcohol (addition) (gas phase, no zero-point energy; relative to separate molecules; lowest routes found; from a machine-learned potential, ±0.7 kcal/mol)

R = dimethylphosphino: C=CO.CP(C)/C=C/C=O → CP(C)CC(C=O)CC=O

barrier, kcal/mol
C=CO.O=C/C=C/[SiH3] → O=CCC(C=O)C[SiH3]: 25.3
C=CO.N#C/C=C/C=O → N#CCC(C=O)CC=O: 26.5
C=CO.O=C/C=C/Oc1ccccc1 → O=CCC(C=O)COc1ccccc1: 35.3
C=CO.O=C/C=C/OC(F)(F)F → O=CCC(C=O)COC(F)(F)F: 32.9
C=CO.CP(C)/C=C/C=O → CP(C)CC(C=O)CC=O: 28.2
C=CO.CN(C)/C=C/C=O → CN(C)CC(C=O)CC=O: 42.1